Calculated reactions (gas phase, no zero-point energy; relative to separate molecules; closed-shell steps only; from a machine-learned potential)

CS/[NH+]=C\O[BH-]1CCC1

| product | barrier (kcal/mol) | kind |
|---|---|---|
| CSNCOB1CCC1 | 16.0 ± 0.6 | [1,3] hydrogen shift |
| CSNC1CCCBO1 | 19.2 ± 0.6 | [1,3] shift of a group |

C=C([SiH3])CCC(C)O

| product | barrier (kcal/mol) | kind |
|---|---|---|
| C[C@H]1CC[C@](C)([SiH3])O1 | 53.1 ± 0.6 |  |
| C[C@H]1CC[C@H]([SiH3])CO1 | 61.1 ± 0.6 |  |
| C[C@H]1CC[C@@H]([SiH3])CO1 | 64.3 ± 0.6 |  |
| C=CCCC(=C)[SiH3].O | 69.9 ± 0.6 | loss of water |
| C=C([SiH3])C/C=C/C.O | 70.8 ± 0.6 | loss of water |
| C=C([SiH3])CC.CC=O | 90.4 ± 0.6 | loss of acetaldehyde |
| C.C=C([SiH3])CCC=O | 90.9 ± 0.6 | loss of methane |
| O[C@@H]1CC[C@H]([SiH3])CC1 | 99.8 ± 0.6 |  |

C[C@H]1O[C@@](C)(CN)[C@H]1C

| product | barrier (kcal/mol) | kind |
|---|---|---|
| C/C=C(/C)CN.CC=O | 60.1 ± 0.6 | retro-[2+2] cycloaddition |
| C/C=C\C.CC(=O)CN | 62.5 ± 0.6 | retro-[2+2] cycloaddition |
| C/C=C(\C)C(C)(O)CN | 100.7 ± 0.6 |  |

C1PC2CP12

| product | barrier (kcal/mol) | kind |
|---|---|---|
| C=PCC=P | 52.5 ± 2.0 |  |
| CC1P2C=[PH]12 | 69.0 ± 2.0 |  |
| CC1P=CP1 | 69.7 ± 2.0 |  |

CC(C)(N)CC(N)=S

| product | barrier (kcal/mol) | kind |
|---|---|---|
| CC(C)(N)CC(=N)S | 43.1 ± 0.6 | [1,3] hydrogen shift |
| C=C(C)N.C=C(N)S | 54.3 ± 0.6 |  |
| CC(C)(N)/C=C(\N)S | 57.5 ± 0.6 | [1,3] hydrogen shift |
| CC1(C)CC([NH3+])([S-])N1 | 62.9 ± 0.6 |  |
| C=C(C)CC(N)=S.N | 73.5 ± 0.6 | loss of ammonia |
| CC(C)(C)N.N=C=S | 96.6 ± 0.6 |  |

NC(O)=C=C=S.SSCC1CO1

| product | barrier (kcal/mol) | kind |
|---|---|---|
| NC(=O)C=C=S.SSCC1CO1 | -2.6 ± 0.8 |  |
| NC(=O)C#C[S-].OCC1C[S+]1S | 42.5 ± 0.8 |  |

C=CC(N)P(C)CS

| product | barrier (kcal/mol) | kind |
|---|---|---|
| C=CC(N)[PH]1(C)CS1 | 37.4 ± 0.6 |  |
| C/C=C\N.C=PCS | 46.1 ± 0.6 |  |
| C=CC=N.CPCS | 53.7 ± 2.1 |  |
| CP1CSCCC1N | 59.0 ± 2.1 |  |
| C=CC(N)CP(C)S | 71.9 ± 0.6 |  |
| C=CC(N)P(S)CC | 81.7 ± 0.6 |  |
| C=C.CP(C=N)CS | 104.8 ± 0.6 | loss of ethylene |

CO[C@H]1[C@H]2CC[C@@]12[SiH3]

| product | barrier (kcal/mol) | kind |
|---|---|---|
| COC1=C([SiH3])CCC1 | 51.0 ± 2.1 |  |
| COC1=CCCC1[SiH3] | 51.2 ± 2.1 |  |